Loss of carbon monoxide, calculated (gas phase, no zero-point energy; products apart; closed-shell steps only; machine-learned potential)

(barrier, reaction energy; kcal/mol)
O=C(F)C(=O)C=S → O=C(F)C=S.[C-]#[O+]: 38.7 ± 0.5, -2.9 ± 0.5
C[C@@H]1OC(=O)C(=O)S[C@@H]1O → C[C@@H]1OC(=O)S[C@@H]1O.[C-]#[O+]: 44.5 ± 0.7, -5.3 ± 0.7
CC(C)=C(C)C(=O)Br → CC(C)=C(C)Br.[C-]#[O+]: 58.1 ± 2.1, 10.2 ± 0.6
CC(C)(NO)SC=O → CC(C)(S)NO.[C-]#[O+]: 64.4 ± 0.6, 6.7 ± 0.6
O=C[C@@]12CSCO[C@@H]1O2 → OC1=COCSC1.[C-]#[O+]: 70.9 ± 0.6, -5.9 ± 0.6
C[C@@]1(Br)C[C@@H](O)C1=O → CC(Br)CC=O.[C-]#[O+]: 72.7 ± 0.6, -8.9 ± 0.6